Computed reactions, easiest found (gas phase, electronic energies; products apart; closed-shell steps only)

Start: FC1CNC=NS1
1. FC1CN=CN=[SH]1; ΔE 41.0 ± 0.5 kcal/mol   activation energy 53.3 ± 0.5 kcal/mol  ([1,4] hydrogen shift)
2. C1=CSN=CN1.F; ΔE 13.6 ± 0.5 kcal/mol   activation energy 56.4 ± 0.5 kcal/mol  (loss of hydrogen fluoride)
3. FC1CN[C]NS1; ΔE 28.4 ± 0.5 kcal/mol   activation energy 67.5 ± 0.5 kcal/mol  ([1,2] hydrogen shift)
4. C=CF.N=CN=S; ΔE 59.2 ± 2.1 kcal/mol   activation energy 69.6 ± 2.1 kcal/mol  (retro-[4+2] cycloaddition)
5. N=CN=S=CCF; ΔE 37.7 ± 0.5 kcal/mol   activation energy 70.1 ± 0.5 kcal/mol
6. FCC/N=C\N=S; ΔE 41.3 ± 2.1 kcal/mol   activation energy 107.6 ± 0.8 kcal/mol

---

Start: NP1CCCCO1
1. N=PCCCCO; ΔE 40.1 ± 0.5 kcal/mol   activation energy 54.0 ± 0.5 kcal/mol
2. N/P=C/CCCO; ΔE 34.8 ± 0.5 kcal/mol   activation energy 72.0 ± 0.5 kcal/mol
3. C=CCCP(N)O; ΔE 9.1 ± 0.5 kcal/mol   activation energy 77.2 ± 0.5 kcal/mol
4. CCCCOP=N; ΔE 13.3 ± 0.5 kcal/mol   activation energy 82.6 ± 0.5 kcal/mol
5. CC1CCP(N)O1; ΔE -4.0 ± 0.5 kcal/mol   activation energy 89.7 ± 0.5 kcal/mol

---

Start: C=C[N+](C)(C)C(C)=O
1. C=C/[N+](C)=C(/C)OC; ΔE -6.7 ± 0.6 kcal/mol   activation energy 58.4 ± 0.6 kcal/mol  ([1,3] shift of a group)